Calculated reactions, lowest barriers found (gas phase, no zero-point energy; products apart)

Start: CC(N=O)SSC(N)=S

| product | reaction energy (eV) | barrier (eV) | kind |
|---|---|---|---|
| CC1=NOC(N)(S)SS1 | 0.02 ± 0.03 | 1.69 ± 0.03 |  |
| CC(=S)N=O.NC(=S)S | 1.34 ± 0.09 | 1.69 ± 0.03 |  |
| CC1NOSC(=N)SS1 | 0.49 ± 0.03 | 1.84 ± 0.09 |  |
| CC(N=O)SSC(=N)S | 0.62 ± 0.03 | 1.86 ± 0.03 | [1,3] hydrogen shift |
| CC(N=O)[SH]=S.N=C=S | 1.91 ± 0.03 | 2.20 ± 0.03 |  |
| C/C(=N/O)SSC(N)=S | -0.75 ± 0.03 | 2.69 ± 0.03 | [1,3] hydrogen shift |